Calculated reactions, lowest barriers found (gas phase, no zero-point energy; relative to separate molecules; products apart, ions in contact; closed-shell steps only; from a machine-learned potential)

C[C@@H]1C[C@H]2N[C@@]12C

| product | barrier (kJ/mol) | reaction energy (kJ/mol) |
|---|---|---|
| C[C-]1[NH+]=CCC1C | 185 ± 9 | 14 ± 2 |
| CCCC1N=C1C | 283 ± 9 | -3 ± 2 |
| CC1=C(C)C(N)C1 | 292 ± 2 | -49 ± 2 |
| C=C1[C@H](C)C[C@H]1N | 301 ± 2 | -34 ± 2 |

---

C[Si@@H](Cl)[C@@]12CN[C@@H]1CO2

| product | barrier (kJ/mol) | reaction energy (kJ/mol) |
|---|---|---|
| C=CNCC(=O)[SiH](C)Cl | 225 ± 3 | -116 ± 3 |
| C=O.C[SiH](Cl)C1=CNC1 | 240 ± 9 | 29 ± 3 |
| C[Si-](Cl)[C@@]12CN[C@@H]1C[OH+]2 | 264 ± 3 | 236 ± 3 |
| C[Si@@H](Cl)[C@@]1(CN)C=CO1 | 296 ± 3 | -40 ± 3 |

---

C/N=C(\Br)CN.COc1ncc(C)nn1

| product | barrier (kJ/mol) | reaction energy (kJ/mol) |
|---|---|---|
| C/N=C(\Br)C=[NH2+].COC1=NC=C(C)[N-]N1 | 182 ± 10 | 112 ± 9 |
| COC1=N[C@@H](N(C)/C(Br)=C\N)[C@H](C)N=N1 | 217 ± 4 | 55 ± 4 |

---

C#CNC(C)(C)C(=O)CC

| product | barrier (kJ/mol) | reaction energy (kJ/mol) |
|---|---|---|
| C=C(C)C(=O)CC.C=C=N | 195 ± 3 | 21 ± 3 |
| CCC(OC=C=N)=C(C)C | 212 ± 3 | 52 ± 3 |
| C#CN1C(C)(C)C1(O)CC | 216 ± 3 | 86 ± 3 |
| C=C=NC(C)(C)C(=O)CC | 216 ± 3 | -59 ± 3 |
| CCC1(O)C=C=NC1(C)C | 253 ± 3 | 152 ± 9 |
| CCC1(C=C=N)OC1(C)C | 290 ± 3 | 16 ± 3 |

---

C[C@H]1[C@H](C)CCN[C@@H]1N

| product | barrier (kJ/mol) | reaction energy (kJ/mol) |
|---|---|---|
| C[C@H](C=N)[C@H](C)CCN | 239 ± 3 | 67 ± 3 |
| C[C@@H]1C=NCC[C@H]1C.N | 267 ± 3 | 52 ± 3 |
| C=N[C@H](N)[C@@H](C)C(C)C | 474 ± 3 | 81 ± 3 |

---

O=C1NSC(S)CS1

| product | barrier (kJ/mol) | reaction energy (kJ/mol) |
|---|---|---|
| NSC1CSC(=O)S1 | 157 ± 3 | -24 ± 2 |
| OC1=NSC(S)CS1 | 172 ± 2 | 20 ± 2 |
| O[C@@]12NS[C@@H](CS1)S2 | 187 ± 2 | 48 ± 2 |
| O=C1NSC(CS)S1 | 192 ± 3 | -10 ± 2 |
| O=C1NC(SS)CS1 | 227 ± 3 | -82 ± 2 |
| O=C=NSC(S)CS | 244 ± 2 | 51 ± 2 |

---

CCC(=S)C(C)CF

| product | barrier (kJ/mol) | reaction energy (kJ/mol) |
|---|---|---|
| CC/C(S)=C(/C)CF | 224 ± 2 | 13 ± 2 |
| CC/C(S)=C(\C)CF | 244 ± 2 | 14 ± 2 |
| C/C=C(/S)C(C)CF | 247 ± 2 | 15 ± 2 |
| C=C(C)C(=S)CC.F | 251 ± 2 | 36 ± 2 |
| C/C=C(\S)C(C)CF | 263 ± 2 | 9 ± 2 |
| C=CCF.CCC=S | 293 ± 9 | 125 ± 2 |
| C/C=C/F.CCC=S | 301 ± 9 | 115 ± 2 |
| CCC(=S)CC(C)F | 372 ± 2 | -14 ± 2 |
| CC1CCCC1=S.F | 382 ± 2 | -24 ± 2 |

---

CCC1=C=C(C)OCO1

| product | barrier (kJ/mol) | reaction energy (kJ/mol) |
|---|---|---|
| C=O.CCC#CC(C)=O | 79 ± 2 | -30 ± 2 |
| C=O.CC#CC(=O)CC | 113 ± 2 | -34 ± 2 |

---

OC1=C([SiH3])CC1

| product | barrier (kJ/mol) | reaction energy (kJ/mol) |
|---|---|---|
| C=C(O)C(=C)[SiH3] | 157 ± 2 | -15 ± 2 |
| CCC([SiH3])=C=O | 313 ± 2 | -68 ± 2 |
| O=C1CC=C1[SiH3].[H][H] | 394 ± 2 | 106 ± 2 |

---

SNB1C=CN[SiH2]1

| product | barrier (kJ/mol) | reaction energy (kJ/mol) |
|---|---|---|
| C1=[NH+][SiH2][B-]2(C1)NS2 | 182 ± 2 | 107 ± 2 |
| [SiH3]N/C=C\B=N\S | 254 ± 2 | 91 ± 2 |
| SB1C=CN[SiH2]N1 | 286 ± 3 | -259 ± 2 |
| SNB1CC=N[SiH2]1 | 349 ± 2 | 47 ± 2 |

---

CC(=O)C1OO1.CN1OC=C1F

| product | barrier (kJ/mol) | reaction energy (kJ/mol) |
|---|---|---|
| C=C(OC1(F)CON1C)C1OO1 | 137 ± 4 | -88 ± 4 |
| CC(OC1(F)CON1C)=C1OO1 | 212 ± 4 | -49 ± 4 |

---

C[C@@]12CC[C@@H]1CC[C@H](O)O2

| product | barrier (kJ/mol) | reaction energy (kJ/mol) |
|---|---|---|
| C[C@@]1(O)CC[C@@H]1CCC=O | 197 ± 2 | 34 ± 2 |
| CC[C@H]1CC[C@@]1(C)OC=O | 356 ± 2 | -13 ± 2 |
| C=C1O[C@@H](O)CC[C@H]1CC | 444 ± 2 | -11 ± 2 |